Easiest reactions found, calculated (electronic energies, gas phase; reactants and products apart; closed-shell steps only; ±3 kJ/mol)

**C=C(C)C=O.NC1(O)C=CO1**

| product | barrier (kJ/mol) | reaction energy (kJ/mol) |
|---|---|---|
| C=C(C=O)C[C@@H]1C[C@@](N)(O)O1 | 139 | -138 |
| C=C(C)[C@@H](O)O[C@@]1(N)C=CO1 | 174 | -25 |


**CC/C=C\CO.FC1=C2CC12F**

| product | barrier (kJ/mol) | reaction energy (kJ/mol) |
|---|---|---|
| CC[C@@H]1[C@H](CO)[C@]12CC(F)=C2F | 14 | -264 |
| CC/C=C\COC1CC(F)=C1F | 58 | -258 |
| OC/C=C\CCC1CC(F)=C1F | 82 | -289 |
| C/C=C/[C@@H](CO)[C@@]1(F)[C@@H]2C[C@@]21F | 135 | -230 |


**CNC#CC(C)C**

| product | barrier (kJ/mol) | reaction energy (kJ/mol) |
|---|---|---|
| C=[NH+]/[C-]=C/C(C)C | 257 | 120 |
| CN=C=C=C(C)C.[H][H] | 348 | 129 |
| CNC=C=C(C)C | 349 | -22 |